Computed reactions and their energies (gas phase, electronic energies; closed-shell steps only; from a machine-learned potential, ±2 kJ/mol)

{"reactant": "CO/C=N/C1(N)CS1", "reactions_kj_mol": [{"product": "CO/C=N/C(=N)CS", "reaction_energy": -33}, {"product": "CO/C=N/CC(N)=S", "reaction_energy": -69}]}


{"reactant": "CC[C@@H]1O[C@H]2NP2[C@@H]1N", "reactions_kj_mol": [{"product": "CC[C@H](O)[C@@H](N)P1C=N1", "reaction_energy": 68}]}